Loss of formaldehyde, calculated (electronic energies, gas phase; products apart, ions in contact; closed-shell steps only; from a machine-learned potential)

(barrier, reaction energy; kJ/mol)
CC#[N+]CO | C=O.CC#[NH+] | 74 ± 1 | 9 ± 1
C=CCN(C)C#COCO | C=CCN(C)C=C=O.C=O | 101 ± 3 | -44 ± 3
CON(C)/C(=C/O)P(N)SC | C/N=C(\CO)P(N)SC.C=O | 116 ± 3 | -96 ± 3
CCCC(=O)NCO | C=O.CCCC(=N)O | 131 ± 2 | 129 ± 2
C=C(S)C(CC)CO | C=O.CC/C=C(/C)S | 181 ± 2 | 70 ± 2
C=C1CCC(=O)C1OC | C=O.CC1=CC(=O)CC1 | 185 ± 2 | -8 ± 2
N#C/C(CS)=N\CO | C=O.N#CC(=N)CS | 205 ± 2 | 72 ± 2
CO[C@@H]1C(=S)ON=C[C@@H]1C | C=O.CC1C=NOC(S)=C1 | 208 ± 3 | 71 ± 3
CNC(C)(C#CCOC)OC | C=O.CNC(C)=C=CCOC | 209 ± 3 | 44 ± 3
CCCCN(S)COC | C=O.CCCCN(C)S | 305 ± 3 | 56 ± 3
C=C=C(CO)C(C)O | C=C=CC(C)O.C=O | 367 ± 2 | 87 ± 1
N=C(CF)CCO | C=O.CC(=N)CF | 389 ± 2 | 79 ± 2
CCC(CO)CC#CBr | C=O.CCCCC#CBr | 394 ± 3 | 81 ± 3